Ring closure (ring of 5), calculated barrier (gas phase, no zero-point energy; ±3 kJ/mol)

barrier in kJ/mol
O/C=C/C1=CC1=S → OC1C=C2C=C2S1: 157
FC#COCC(F)=S → FC1=C=[O+]CC1(F)[S-]: 99
C=C(S)N(N)/C=C/C → CC1[CH-][N+](N)=C(S)C1: 176
C=C=C(ON)C(=S)CNC → C=C1C(ON)=C([S-])C[NH+]1C: 70
COC(=C=O)CC1=N[SiH2]1 → COC1=C([O-])[N+]2=C(C1)[SiH2]2: 32
[N-]=[N+]=NC(=O)c1ccccc1 → c1ccc(-c2nnno2)cc1: 78